Isomers, calculated energies in kcal/mol (gas phase, electronic energies; best shapes found; ±0.4 kcal/mol)

CC=C=CC=P  0.0
CC#C/C=C\P  0.6
P/C=C\C1=CC1  22.9